Isomers, calculated energies in kcal/mol (electronic energies, gas phase; best shapes found; machine-learned potential, ±0.7 kcal/mol)

CC(=O)B(O)O  0.0
C=C(O)B(O)O  5.9
CC1(O)OB1O  35.9

O/C=C\Cc1ccncc1  0.0
O=C[C@@H]1C[C@@]12C=CN=CC2  27.2
O/C=C\[C@H]1[C@@H]2C=CN=C[C@@H]21  34.1
O[C@@H]1[C@@H]2CC3=C[C@H]1N=C[C@@H]32  61.3